Calculated reaction energies (gas phase, electronic energies; products apart; from a machine-learned potential, ±0.6 kcal/mol)

{"reactant": "CN/C=C(\\C)NCN", "reactions_kcal_mol": [{"product": "C=N.CNCC(C)=N", "reaction_energy": 14.1}, {"product": "CN/C=C(\\C)[N-]C[NH3+]", "reaction_energy": 47.7, "type": "[1,3] hydrogen shift"}, {"product": "C=N/C(C)=C/NC.N", "reaction_energy": 11.1, "type": "loss of ammonia"}, {"product": "C=N.CN/C=C(\\C)N", "reaction_energy": 18.2}]}